Computed reactions and their energies (gas phase, no zero-point energy; reactants and products apart; machine-learned potential, ±0.6 kcal/mol)

CC1=C(F)OC1.O/N=C\S
  C[C@H]1CO[C@]1(F)[C@H](S)N=O   ΔE -16.9 kcal/mol  (addition)

CC(C)OCN=O
  C=NO.CC(C)=O   ΔE -13.5 kcal/mol  (loss of acetone)
  CC(C)O/C=[NH+]/[O-]   ΔE -4.0 kcal/mol  ([1,2] hydrogen shift)
  CC(C)O/C=N/O   ΔE -21.7 kcal/mol  ([1,3] hydrogen shift)

ClC12CN(C1)OCO2
  C=NOCOC(=C)Cl   ΔE -8.1 kcal/mol
  ClCC12CN1OCO2   ΔE -5.6 kcal/mol

C#CC1(CBS)CCS1
  SBCC1=C=CSCC1   ΔE 0.2 kcal/mol  ([1,3] shift of a group)
  B1CC2=C(CS1)SCC2   ΔE -53.9 kcal/mol
  C=C1SBCC12CCS2   ΔE -35.5 kcal/mol
  SB1C=CC2(CCS2)C1   ΔE -43.9 kcal/mol
  C=C=C(CBS)CC=S   ΔE -0.8 kcal/mol